Lowest calculated barriers found (gas phase, electronic energies; products apart; from a machine-learned potential, ±0.6 kcal/mol)

# CC[C@@H](C)O[C@@H](Cl)CC
1. C/C=C/OC(C)CC.Cl; barrier 38.0 kcal/mol, ΔE +20.6 kcal/mol
2. CCC(C)Cl.CCC=O; barrier 62.5 kcal/mol, ΔE +8.8 kcal/mol
3. CC[C@@H](C)OC[C@@H](C)Cl; barrier 67.1 kcal/mol, ΔE +3.6 kcal/mol